Computed reactant, transition state and product (gas phase, electronic energies; machine-learned potential, ±2 kJ/mol)

CPN=C=C=C(C)O → C/C(O)=C/C#N.C=P

Reactant (Å):
C 1.7 -2.2 -0.3
P 0.7 -2.4 -1.9
N -0.8 -1.6 -1.5
C -0.9 -0.5 -0.9
C -1.1 0.6 -0.2
C -1.1 1.7 0.5
C 0.1 2.4 1.1
O -2.2 2.4 0.7
H 1.1 -2.4 0.6
H 2.5 -2.9 -0.4
H 2.1 -1.2 -0.3
H 0.2 -3.7 -1.6
H -0.1 2.5 2.2
H 1.0 1.8 1.0
H 0.2 3.4 0.7
H -2.9 1.9 0.2

Transition state (Å), 124 kJ/mol above it:
C 1.5 -1.4 -0.9
P 0.6 -2.2 -2.2
N -1.2 -1.2 -2.1
C -1.2 -0.4 -1.2
C -0.5 0.2 -0.2
C -0.8 1.2 0.7
C 0.2 1.7 1.7
O -2.0 1.8 0.8
H 0.6 -0.5 -0.4
H 1.7 -2.0 0.0
H 2.4 -0.8 -1.2
H 0.1 -3.2 -1.5
H -0.1 1.5 2.7
H 1.2 1.1 1.6
H 0.4 2.7 1.6
H -2.6 1.5 0.2

Product (Å), at -25 kJ/mol:
C 2.3 -2.0 -1.4
P 1.2 -2.4 -2.6
N -2.0 -0.8 -1.7
C -1.3 -0.4 -0.9
C -0.4 0.2 0.0
C -0.9 1.2 0.8
C -0.1 1.9 1.9
O -2.2 1.7 0.8
H 0.6 -0.1 0.1
H 2.3 -2.4 -0.4
H 3.0 -1.2 -1.6
H 0.4 -3.3 -1.8
H -0.6 1.7 2.9
H 0.9 1.5 1.9
H -0.1 3.0 1.7
H -2.7 1.2 0.1

Bond lengths, start to saddle to product (Å; atoms in order): C1–H9 1.09, 1.39, 2.92; P2–N3 1.72, 2.09, 3.69; C5–H9 3.75, 1.37, 1.08


CC1=C(C)C(=N)CCC1 → C[C@]12C[C@H]1CCCC2=N

Reactant (Å):
C -1.7 0.1 1.7
C -0.5 0.1 0.8
C -0.5 -0.5 -0.4
C -1.7 -1.2 -1.0
C 0.7 -0.5 -1.3
N 0.6 -1.0 -2.4
C 1.9 0.1 -0.7
C 1.6 1.3 0.2
C 0.6 0.9 1.3
H -1.4 -0.2 2.7
H -2.2 1.1 1.8
H -2.5 -0.6 1.4
H -1.7 -1.2 -2.1
H -1.8 -2.2 -0.6
H -2.7 -0.7 -0.7
H 1.6 -0.9 -2.9
H 2.4 -0.7 -0.0
H 2.6 0.3 -1.5
H 2.5 1.7 0.6
H 1.2 2.1 -0.4
H 1.2 0.3 2.0
H 0.3 1.8 1.8

Transition state (Å), 289 kJ/mol above it:
C 0.5 1.9 1.5
C 0.0 0.7 0.7
C 0.5 0.4 -0.6
C 1.2 1.5 -1.3
C 0.2 -0.8 -1.2
N 0.6 -1.1 -2.4
C -0.5 -1.9 -0.4
C -1.4 -1.3 0.7
C -0.6 -0.4 1.6
H 0.0 2.1 2.4
H -0.8 1.5 0.5
H 1.0 2.7 1.0
H 1.4 1.2 -2.4
H 2.2 1.6 -0.9
H 0.7 2.4 -1.3
H 0.3 -2.0 -2.7
H -1.1 -2.5 -1.1
H 0.2 -2.5 0.1
H -2.2 -0.8 0.2
H -1.8 -2.1 1.3
H -1.2 0.1 2.3
H 0.2 -0.9 2.0

Product (Å), at +52 kJ/mol:
C 1.1 0.9 0.9
C -0.4 0.9 0.9
C 0.4 0.8 -0.4
C 0.3 2.0 -1.3
C 0.4 -0.6 -1.0
N 0.7 -0.6 -2.3
C 0.1 -1.7 -0.2
C -1.2 -1.5 0.6
C -1.1 -0.4 1.5
H 1.6 1.9 1.1
H -0.9 1.8 1.1
H 1.7 0.1 1.3
H -0.5 1.9 -2.0
H 1.2 2.0 -1.9
H 0.3 2.9 -0.7
H 0.7 -1.6 -2.6
H 0.1 -2.6 -0.8
H 0.9 -1.9 0.5
H -2.0 -1.3 -0.2
H -1.5 -2.4 1.1
H -2.0 -0.1 1.9
H -0.5 -0.7 2.4

Changing bonds at start, saddle and product (Å; atoms numbered as listed): C1–H11 1.09, 1.64, 2.19; C1–C3 2.51, 2.55, 1.51; C2–H11 2.14, 1.17, 1.08


NC(=S)C(=O)O → N=C(S)C(=O)O ([1,3] hydrogen shift)

Reactant (Å):
N 0.4 0.9 1.0
C -0.6 0.0 0.7
S -1.9 -0.3 1.6
C -0.4 -0.7 -0.6
O -1.1 -1.5 -1.1
O 0.7 -0.2 -1.3
H 1.1 1.1 0.4
H 0.3 1.4 1.9
H 0.8 -0.7 -2.1

Transition state (Å), 170 kJ/mol above it:
N 0.4 1.0 1.0
C -0.4 0.1 0.6
S -1.7 -0.1 1.7
C -0.3 -0.7 -0.7
O -1.1 -1.5 -1.1
O 0.8 -0.3 -1.4
H 1.3 1.2 0.4
H -0.4 1.0 2.1
H 0.8 -0.8 -2.2

Product (Å), at +36 kJ/mol:
N 0.7 1.1 0.9
C -0.2 0.2 0.6
S -1.6 -0.1 1.6
C -0.2 -0.6 -0.7
O -1.1 -1.4 -0.9
O 0.8 -0.3 -1.5
H 1.4 1.1 0.1
H -1.1 0.8 2.6
H 0.7 -0.9 -2.3

Changing bonds at start, saddle and product (Å; atoms numbered as listed): N1–H8 1.00, 1.37, 2.52; S3–H8 2.80, 1.68, 1.34